Isomers, calculated energies in kcal/mol (gas phase, no zero-point energy; best shapes found; machine-learned potential)

| isomer | energy |
|---|---|
| CC(=O)C(C)=C=O | 0.0 |
| CC1C(=O)CC1=O | 9.2 ± 0.3 |
| CC1=C(O)CC1=O | 11.9 ± 0.3 |
| C=C(O)C(C)=C=O | 15.6 ± 0.3 |
| C=C1[C@]2(O)C[C@]12O | 65.8 ± 0.3 |

| isomer | energy |
|---|---|
| C=CN1[C@H](F)C=C[C@@H]1O | 0.0 |
| C=C/N=C/C(F)CC=O | 9.5 ± 0.6 |
| O[C@@H]1CC=N[C@H]2[C@H](F)[C@H]21 | 11.1 ± 0.6 |
| C=CN/C=C(F)\C=C\O | 18.6 ± 0.6 |
| C=C/N=C/C(F)/C=C/O | 18.6 ± 0.6 |
| O/C=C/[C@@H](F)[C@H]1CC=N1 | 24.1 ± 0.6 |
| C=C=N[C@@H]1[C@H](F)[C@@H]1CO | 40.1 ± 0.7 |

| isomer | energy |
|---|---|
| CC1=C(C)OC(C)(C)N1 | 0.0 |
| CC(=O)C(C)N=C(C)C | 0.6 ± 0.6 |
| C=C(C)OC(C)C(C)=N | 13.5 ± 0.6 |
| CC(C)=[NH+]/C(C)=C(/C)[O-] | 15.5 ± 0.7 |
| C=C=C(C)NC(C)(C)O | 27.1 ± 0.6 |
| C=C1[NH2+]C(C)(C)O[C-]1C | 66.3 ± 0.6 |

| isomer | energy |
|---|---|
| C=CC(=C)C(C)C=O | 0.0 |
| CC(C=O)C1=CCC1 | 8.6 ± 0.3 |
| C[C@@H]1[C@@H](O)[C@@]12C=CC2 | 29.8 ± 0.3 |